Computed reactions, easiest found (gas phase, no zero-point energy; reactants and products apart; machine-learned potential, ±0.8 kcal/mol)

reactant: CC1=CC(N)C1.FPC1=NSS1
product: C[C@]1(P(F)C2=NSS2)C[C@H](N)C1
barrier: 22.4 kcal/mol
reaction energy: -35.0 kcal/mol

reactant: CC1=CC(N)C1.FPC1=NSS1
product: C[C@@H]1C[C@H](N)[C@H]1N1SS/C1=P\F
barrier: 29.5 kcal/mol
reaction energy: -14.9 kcal/mol

* * *

reactant: C=C=N[C@@]1(OCC)C[C@]1(C)O
product: C=C/N=C(\CC(=C)O)OCC
barrier: 29.1 kcal/mol
reaction energy: -28.1 kcal/mol

reactant: C=C=N[C@@]1(OCC)C[C@]1(C)O
product: C=C/N=C1\CC1(C)O.CC=O
barrier: 50.9 kcal/mol
reaction energy: 13.9 kcal/mol